Computed reactant, transition state and product (gas phase, electronic energies; ±0.03 eV)

O/C=C1\C=CC1(O)CNO → OC=C=C/C=C(/O)CNO (ring opening)

19
reactant, positions in Å
O -0.1 -3.3 0.3
C 0.4 -2.1 0.5
C 0.2 -1.1 -0.3
C -0.5 -0.7 -1.6
C 0.0 0.5 -1.7
C 0.8 0.4 -0.3
O 2.2 0.5 -0.4
C 0.3 1.3 0.8
N -1.2 1.3 0.9
O -1.5 2.3 1.8
H -0.7 -3.3 -0.5
H 1.0 -2.0 1.3
H -1.2 -1.3 -2.2
H -0.1 1.3 -2.4
H 2.5 -0.1 -1.0
H 0.7 1.0 1.7
H 0.7 2.3 0.6
H -1.6 1.6 0.0
H -2.0 1.9 2.5

19
transition state, 1.60 eV above the reactant
O 0.0 -3.6 0.1
C 0.0 -2.3 0.5
C -0.3 -1.2 -0.2
C -0.7 -0.6 -1.4
C 0.2 0.4 -1.7
C 0.9 0.7 -0.5
O 2.2 0.9 -0.5
C 0.4 1.3 0.8
N -1.0 1.2 1.1
O -1.4 2.3 1.9
H -0.3 -3.6 -0.8
H 0.4 -2.2 1.5
H -1.7 -0.8 -1.9
H 0.4 0.8 -2.6
H 2.6 0.4 -1.3
H 1.0 1.0 1.6
H 0.6 2.4 0.6
H -1.5 1.3 0.2
H -1.8 1.9 2.6

19
product, 0.14 eV relative to the reactant
O 0.5 -3.4 1.4
C -0.5 -2.6 0.9
C -0.4 -2.0 -0.2
C -0.4 -1.4 -1.4
C 0.0 -0.0 -1.8
C 0.3 1.0 -1.0
O 0.7 2.2 -1.5
C 0.4 1.1 0.5
N -0.5 2.2 0.9
O -0.2 2.3 2.3
H 1.2 -3.4 0.8
H -1.4 -2.6 1.5
H -0.7 -2.0 -2.3
H 0.1 0.1 -2.9
H 0.7 2.2 -2.5
H -0.0 0.1 0.9
H 1.4 1.2 0.8
H -0.2 3.0 0.5
H -1.1 2.2 2.7

Changing bonds at start, saddle and product (Å; atoms numbered as listed): C3-C6 1.54, 2.20, 3.16